Calculated reactions, lowest barriers found (gas phase, electronic energies; products apart; closed-shell steps only)

Reactant: COC/C=C\C[SiH3]
Product: C=CCC[SiH3].C=O
Barrier: 207 ± 2 kJ/mol
Reaction energy: 42 ± 2 kJ/mol

Reactant: COC/C=C\C[SiH3]
Product: C=CC=C.CO[SiH3]
Barrier: 208 ± 3 kJ/mol
Reaction energy: -39 ± 2 kJ/mol

Reactant: COC/C=C\C[SiH3]
Product: COCCC1C[SiH2]1
Barrier: 233 ± 2 kJ/mol
Reaction energy: 37 ± 2 kJ/mol

Reactant: COC/C=C\C[SiH3]
Product: C=C/C=C/OC.[SiH4]
Barrier: 234 ± 2 kJ/mol
Reaction energy: 93 ± 2 kJ/mol

Reactant: COC/C=C\C[SiH3]
Product: C=C/C=C/[SiH3].CO
Barrier: 246 ± 2 kJ/mol
Reaction energy: 47 ± 2 kJ/mol

Reactant: COC/C=C\C[SiH3]
Product: C=C/C=C\OC.[SiH4]
Barrier: 260 ± 2 kJ/mol
Reaction energy: 100 ± 2 kJ/mol

Reactant: COC/C=C\C[SiH3]
Product: C=C/C=C\[SiH3].CO
Barrier: 296 ± 2 kJ/mol
Reaction energy: 53 ± 2 kJ/mol

Reactant: COC/C=C\C[SiH3]
Product: C=C=CC[SiH3].CO
Barrier: 329 ± 2 kJ/mol
Reaction energy: 110 ± 2 kJ/mol

Reactant: [SiH3]C/C=C\S
Product: C=CCS[SiH3]
Barrier: 199 ± 8 kJ/mol
Reaction energy: -49 ± 2 kJ/mol

Reactant: [SiH3]C/C=C\S
Product: [SiH3]CCC=S
Barrier: 201 ± 2 kJ/mol
Reaction energy: 6 ± 2 kJ/mol

Reactant: [SiH3]C/C=C\S
Product: C=CC=S.[SiH4]
Barrier: 213 ± 2 kJ/mol
Reaction energy: 116 ± 2 kJ/mol

Reactant: [SiH3]C/C=C\S
Product: [SiH3]CC1CS1
Barrier: 229 ± 9 kJ/mol
Reaction energy: -5 ± 2 kJ/mol

Reactant: F/C=C/C[SiH3]
Product: FCC1C[SiH2]1
Barrier: 259 ± 2 kJ/mol
Reaction energy: 33 ± 1 kJ/mol

Reactant: F/C=C/C[SiH3]
Product: C=CC(F)[SiH3]
Barrier: 271 ± 1 kJ/mol
Reaction energy: 21 ± 1 kJ/mol

Reactant: F/C=C/C[SiH3]
Product: C#CC[SiH3].F
Barrier: 315 ± 2 kJ/mol
Reaction energy: 94 ± 2 kJ/mol

Reactant: F/C=C/C[SiH3]
Product: FC1=CC[SiH2]1.[H][H]
Barrier: 354 ± 2 kJ/mol
Reaction energy: 123 ± 1 kJ/mol

Reactant: F/C=C/C[SiH3]
Product: F/C=C/C=[SiH2].[H][H]
Barrier: 372 ± 2 kJ/mol
Reaction energy: 211 ± 1 kJ/mol

Reactant: NC(=O)/C=C\C[SiH3]
Product: C=C/C=C(/N)O[SiH3]
Barrier: 99 ± 2 kJ/mol
Reaction energy: 2 ± 2 kJ/mol

Reactant: NC(=O)/C=C\C[SiH3]
Product: N/C(O)=C/C=C\[SiH3]
Barrier: 137 ± 2 kJ/mol
Reaction energy: 85 ± 2 kJ/mol

Reactant: NC(=O)/C=C\C[SiH3]
Product: NC1=CCC[SiH2]O1
Barrier: 173 ± 2 kJ/mol
Reaction energy: -96 ± 2 kJ/mol

Reactant: NC(=O)/C=C\C[SiH3]
Product: NC1C=CC[SiH2]O1
Barrier: 177 ± 2 kJ/mol
Reaction energy: -80 ± 2 kJ/mol

Reactant: NC(=O)/C=C\C[SiH3]
Product: C=CC([SiH3])C(N)=O
Barrier: 184 ± 2 kJ/mol
Reaction energy: 14 ± 2 kJ/mol

Reactant: NC(=O)/C=C\C[SiH3]
Product: N=C(O)/C=C\C[SiH3]
Barrier: 187 ± 2 kJ/mol
Reaction energy: 51 ± 2 kJ/mol

Reactant: NC(=O)/C=C\C[SiH3]
Product: NC(=O)CC1C[SiH2]1
Barrier: 239 ± 2 kJ/mol
Reaction energy: 50 ± 2 kJ/mol

Reactant: C#CC/C=C/C[SiH3]
Product: C=C1CC1/C=C/[SiH3]
Barrier: 226 ± 2 kJ/mol
Reaction energy: 13 ± 2 kJ/mol

Reactant: C#CC/C=C/C[SiH3]
Product: C#CCCC1C[SiH2]1
Barrier: 233 ± 2 kJ/mol
Reaction energy: 42 ± 2 kJ/mol

Reactant: C#CC/C=C/C[SiH3]
Product: C1[SiH2]C[C@@]23C[C@H]2[C@@H]13
Barrier: 276 ± 2 kJ/mol
Reaction energy: -54 ± 2 kJ/mol

Reactant: C#CC/C=C/C[SiH3]
Product: C#C/C=C/C=C.[SiH4]
Barrier: 339 ± 2 kJ/mol
Reaction energy: 105 ± 2 kJ/mol

Reactant: [SiH3]C/C=C/C1CC1
Product: C=CC/C=C/C[SiH3]
Barrier: 261 ± 9 kJ/mol
Reaction energy: -19 ± 2 kJ/mol

Reactant: [SiH3]C/C=C/C1CC1
Product: C1CC1CC1C[SiH2]1
Barrier: 262 ± 2 kJ/mol
Reaction energy: 49 ± 2 kJ/mol

Reactant: [SiH3]C/C=C/C1CC1
Product: CCC=C=CC[SiH3]
Barrier: 266 ± 9 kJ/mol
Reaction energy: 19 ± 2 kJ/mol

Reactant: [SiH3]C/C=C/C1CC1
Product: C=C/C=C\CC[SiH3]
Barrier: 271 ± 9 kJ/mol
Reaction energy: -27 ± 2 kJ/mol

Reactant: [SiH3]C/C=C/C1CC1
Product: C1CC(C2CC2)[SiH2]1
Barrier: 272 ± 9 kJ/mol
Reaction energy: -9 ± 2 kJ/mol

Reactant: CC(=O)O/C=C\C[SiH3]
Product: C1=CO[SiH2]C1.CC=O
Barrier: 201 ± 2 kJ/mol
Reaction energy: -28 ± 2 kJ/mol

Reactant: CC(=O)O/C=C\C[SiH3]
Product: CC=O.O=C/C=C\[SiH3]
Barrier: 267 ± 2 kJ/mol
Reaction energy: 126 ± 2 kJ/mol

Reactant: CC(=O)O/C=C\C[SiH3]
Product: C=C=O.O=CCC[SiH3]
Barrier: 279 ± 2 kJ/mol
Reaction energy: 128 ± 2 kJ/mol

Reactant: CC(=O)O/C=C\C[SiH3]
Product: C=C=O.O/C=C\C[SiH3]
Barrier: 314 ± 2 kJ/mol
Reaction energy: 158 ± 2 kJ/mol

Reactant: COC/C=C/C[SiH3]
Product: C=CC([SiH3])COC
Barrier: 203 ± 2 kJ/mol
Reaction energy: 6 ± 2 kJ/mol

Reactant: COC/C=C/C[SiH3]
Product: C=CCC[SiH3].C=O
Barrier: 206 ± 2 kJ/mol
Reaction energy: 46 ± 2 kJ/mol

Reactant: COC/C=C/C[SiH3]
Product: COCCC1C[SiH2]1
Barrier: 257 ± 2 kJ/mol
Reaction energy: 41 ± 2 kJ/mol

Reactant: COC/C=C/C[SiH3]
Product: C=C=CC[SiH3].CO
Barrier: 333 ± 2 kJ/mol
Reaction energy: 114 ± 2 kJ/mol

Reactant: COC/C=C/C[SiH3]
Product: C.O=C/C=C/C[SiH3]
Barrier: 377 ± 9 kJ/mol
Reaction energy: -25 ± 2 kJ/mol

Reactant: CC(=O)C/C=C/C[SiH3]
Product: C=C(O)C/C=C/C[SiH3]
Barrier: 287 ± 2 kJ/mol
Reaction energy: 47 ± 2 kJ/mol

Reactant: CC(=O)C/C=C/C[SiH3]
Product: C/C(O)=C/C=C/C[SiH3]
Barrier: 288 ± 2 kJ/mol
Reaction energy: 22 ± 2 kJ/mol

Reactant: [SiH3]C/C=C/Cc1ccccc1
Product: [SiH3]/C=C/[C@@H]1C[C@@]12C=CC=CC2
Barrier: 293 ± 3 kJ/mol
Reaction energy: 163 ± 3 kJ/mol

Reactant: [SiH3]C/C=C/Cc1ccccc1
Product: [SiH3]C[C@@H]1[C@@H]2C=C[C@H]3C(=C2)C[C@@H]13
Barrier: 349 ± 3 kJ/mol
Reaction energy: 275 ± 3 kJ/mol

Reactant: [SiH3]C/C=C/Cc1ccccc1
Product: [SiH3]CC1=CCC2=CCC=CC12
Barrier: 369 ± 3 kJ/mol
Reaction energy: 73 ± 3 kJ/mol

Reactant: [SiH3]C/C=C/S
Product: C=CC([SiH3])S
Barrier: 201 ± 2 kJ/mol
Reaction energy: 9 ± 1 kJ/mol

Reactant: [SiH3]C/C=C/S
Product: [SiH3]CC1CS1
Barrier: 216 ± 8 kJ/mol
Reaction energy: -10 ± 2 kJ/mol

Reactant: [SiH3]C/C=C/S
Product: SCC1C[SiH2]1
Barrier: 234 ± 1 kJ/mol
Reaction energy: 42 ± 1 kJ/mol

Reactant: [SiH3]C/C=C/S
Product: [SiH3]CCC=S
Barrier: 245 ± 1 kJ/mol
Reaction energy: 2 ± 2 kJ/mol

Reactant: [SiH3]C/C=C/S
Product: SC1CC[SiH2]1
Barrier: 258 ± 8 kJ/mol
Reaction energy: -18 ± 1 kJ/mol

Reactant: [SiH3]C/C=C/S
Product: C=CC=S.[SiH4]
Barrier: 298 ± 2 kJ/mol
Reaction energy: 111 ± 1 kJ/mol

Reactant: [SiH3]C/C=C/S
Product: [H][H].[SiH3]/C=C/C=S
Barrier: 315 ± 1 kJ/mol
Reaction energy: 130 ± 1 kJ/mol

Reactant: [SiH3]C/C=C/S
Product: C#CC[SiH3].S
Barrier: 370 ± 2 kJ/mol
Reaction energy: 134 ± 2 kJ/mol

Reactant: O=[N+]([O-])/C=C/C[SiH3]
Product: C=C/C=[N+](/[O-])O[SiH3]
Barrier: 206 ± 2 kJ/mol
Reaction energy: -48 ± 2 kJ/mol

Reactant: O=[N+]([O-])/C=C/C[SiH3]
Product: [O-]/[N+](O)=C/C1C[SiH2]1
Barrier: 224 ± 2 kJ/mol
Reaction energy: 92 ± 2 kJ/mol

Reactant: O=[N+]([O-])/C=C/C[SiH3]
Product: C#CC[SiH3].O=NO
Barrier: 259 ± 2 kJ/mol
Reaction energy: 124 ± 2 kJ/mol

Reactant: O=[N+]([O-])/C=C/C[SiH3]
Product: O=NO/C=C/C[SiH3]
Barrier: 261 ± 2 kJ/mol
Reaction energy: 9 ± 2 kJ/mol

Reactant: O=[N+]([O-])/C=C/C[SiH3]
Product: [O-][N+](O)=C=CC[SiH3]
Barrier: 264 ± 2 kJ/mol
Reaction energy: 166 ± 2 kJ/mol